Calculated start, saddle point and product (gas phase, electronic energies; machine-learned potential, ±2 kJ/mol)

COCC(=O)/C=C\C(O)C(=O)OC → CO.COCC(=O)/C=C\C=O.[C-]#[O+]

Reactant (Å):
C 0.199 -1.174 -1.906
O -0.504 -2.382 -1.790
C -0.724 0.019 -2.032
C -1.472 0.540 -1.051
C -1.463 0.029 0.332
O -1.154 -1.117 0.619
C 1.242 -0.953 -0.808
O 1.661 0.135 -0.491
O 1.673 -2.100 -0.294
C 2.669 -1.953 0.724
C -1.901 0.988 1.428
O -1.693 2.336 1.111
C -0.316 2.681 1.171
H 0.776 -1.255 -2.829
H -0.920 -2.353 -0.918
H -0.788 0.472 -3.013
H -2.075 1.417 -1.238
H 2.266 -1.390 1.562
H 2.922 -2.962 1.026
H 3.540 -1.438 0.329
H -1.393 0.695 2.352
H -2.975 0.851 1.569
H 0.068 2.546 2.186
H 0.283 2.079 0.483
H -0.242 3.727 0.893

Transition state (Å), 251 kJ/mol above it:
C -0.071 -1.229 -2.084
O -0.666 -2.239 -1.582
C -0.811 0.096 -2.092
C -1.223 0.811 -1.037
C -0.923 0.478 0.370
O -0.164 -0.413 0.705
C 1.398 -0.862 -1.174
O 2.317 -0.248 -0.903
O 1.518 -2.740 -0.535
C 1.716 -2.864 0.868
C -1.618 1.336 1.418
O -1.544 2.708 1.114
C -0.218 3.193 1.221
H 0.461 -1.365 -3.045
H 0.554 -2.850 -0.800
H -1.096 0.437 -3.081
H -1.825 1.694 -1.194
H 0.857 -2.492 1.421
H 1.900 -3.909 1.113
H 2.594 -2.278 1.135
H -1.173 1.111 2.391
H -2.676 1.073 1.437
H 0.177 3.021 2.226
H 0.447 2.712 0.497
H -0.251 4.258 1.021

Product (Å), at 100 kJ/mol:
C -0.574 -1.167 -1.456
O -0.551 -2.047 -2.297
C -1.714 -0.238 -1.352
C -1.917 0.603 -0.325
C -1.078 0.650 0.904
O -0.451 -0.302 1.317
C 2.582 0.005 0.266
O 3.324 -0.536 0.917
O 2.004 -2.838 -1.192
C 1.574 -3.563 -0.054
C -1.106 1.960 1.682
O -1.320 3.083 0.868
C -0.168 3.407 0.110
H 0.262 -1.030 -0.765
H 1.262 -2.800 -1.805
H -2.398 -0.242 -2.190
H -2.734 1.312 -0.365
H 0.819 -3.016 0.519
H 1.167 -4.540 -0.321
H 2.444 -3.714 0.580
H -0.181 2.033 2.260
H -1.944 1.905 2.379
H 0.675 3.637 0.766
H 0.119 2.590 -0.557
H -0.416 4.283 -0.482

Bond lengths, start to saddle to product (Å; atoms in order): C1–C7 1.53, 1.77, 3.78; O2–H15 0.97, 1.57, 2.02; C7–O9 1.33, 1.99, 3.25; O9–H15 2.68, 1.01, 0.96